Computed reactions, easiest found (gas phase, electronic energies; relative to separate molecules; machine-learned potential)

C=C/C=C/OC.COc1ccc(C#N)cc1
- COC/C=C\Cc1cc(C#N)ccc1OC: barrier 47.8 ± 1.1 kcal/mol, ΔE -17.3 ± 1.1 kcal/mol  (addition)

C=C/C=C/OC.N#CC#N
- COC1C=CCC(C#N)=N1: barrier 19.4 ± 0.7 kcal/mol, ΔE -30.4 ± 0.7 kcal/mol  ([4+2] cycloaddition)
- C=C[C@H](C#N)[C@@H](C#N)OC: barrier 64.3 ± 2.1 kcal/mol, ΔE -25.3 ± 0.7 kcal/mol
- CO/C=C/C1CN=C=C=N1: barrier 73.0 ± 0.7 kcal/mol, ΔE 72.5 ± 2.1 kcal/mol  ([4+2] cycloaddition)
- C=C[C@H]1N=C=C=N[C@@H]1OC: barrier 74.0 ± 0.7 kcal/mol, ΔE 72.9 ± 0.7 kcal/mol  ([4+2] cycloaddition)

C=C/C=C/OC.N#C[SiH3]
- COC1C=CCC([SiH3])=N1: barrier 26.4 ± 0.6 kcal/mol, ΔE -11.3 ± 0.6 kcal/mol  ([4+2] cycloaddition)
- COC/C=C\C[SiH2]C#N: barrier 30.3 ± 0.6 kcal/mol, ΔE -24.9 ± 0.6 kcal/mol  (addition)
- C/C=C/C(OC)[SiH2]C#N: barrier 43.8 ± 2.1 kcal/mol, ΔE -23.4 ± 0.6 kcal/mol  (addition)
- C=CCC(N=C=[SiH2])OC: barrier 45.7 ± 0.7 kcal/mol, ΔE 26.4 ± 0.6 kcal/mol  (addition)
- C=CC(COC)N=C=[SiH2]: barrier 51.9 ± 0.7 kcal/mol, ΔE 30.0 ± 0.6 kcal/mol  (addition)
- COC/C=C/C[SiH2]C#N: barrier 52.1 ± 0.6 kcal/mol, ΔE -25.2 ± 0.6 kcal/mol  (addition)
- COC=C=CCC(=N)[SiH3]: barrier 52.8 ± 0.7 kcal/mol, ΔE 20.6 ± 0.6 kcal/mol  (addition)
- CO/C=C/CCN=C=[SiH2]: barrier 55.1 ± 0.6 kcal/mol, ΔE 23.7 ± 0.7 kcal/mol  (addition)